Computed reactions, easiest found (electronic energies, gas phase; reactants and products apart; closed-shell steps only; machine-learned potential)

Reactant: C=C(CO)[C@H]1O[C@]1(C)F
Product: C=C(F)O/C=C(\C)CO
Barrier: 226 ± 3 kJ/mol
Reaction energy: 5 ± 3 kJ/mol

Reactant: C=C(CO)[C@H]1O[C@]1(C)F
Product: CC1(F)CC(CO)=CO1
Barrier: 263 ± 9 kJ/mol
Reaction energy: -102 ± 3 kJ/mol

Reactant: C=C(CO)[C@H]1O[C@]1(C)F
Product: C=C(F)C(O)C(=C)CO
Barrier: 272 ± 3 kJ/mol
Reaction energy: -5 ± 3 kJ/mol

Reactant: C=C(CO)[C@H]1O[C@]1(C)F
Product: C=C(CO)C1OC1=C.F
Barrier: 283 ± 3 kJ/mol
Reaction energy: 125 ± 3 kJ/mol

Reactant: C=C(CO)[C@H]1O[C@]1(C)F
Product: C=C(CO)C(=O)C(C)F
Barrier: 296 ± 9 kJ/mol
Reaction energy: -71 ± 3 kJ/mol

---

Reactant: C1=C2NOC2=CS1.N/C(Cl)=C(\F)Cl
Product: N[C@]1(Cl)[C@H]2S[C@H](C3=C2ON3)[C@@]1(F)Cl
Barrier: 138 ± 4 kJ/mol
Reaction energy: -47 ± 4 kJ/mol

Reactant: C1=C2NOC2=CS1.N/C(Cl)=C(\F)Cl
Product: N=C(Cl)[C@](F)(Cl)[C@@]12CSC=C1NO2
Barrier: 153 ± 4 kJ/mol
Reaction energy: -98 ± 4 kJ/mol

---

Reactant: C=C(CN[SiH3])OC
Product: C=CCN[SiH2]OC
Barrier: 279 ± 2 kJ/mol
Reaction energy: -145 ± 2 kJ/mol

Reactant: C=C(CN[SiH3])OC
Product: COC1(C)CN[SiH2]1
Barrier: 283 ± 2 kJ/mol
Reaction energy: 4 ± 2 kJ/mol

Reactant: C=C(CN[SiH3])OC
Product: C.C=C1CN[SiH2]O1
Barrier: 291 ± 2 kJ/mol
Reaction energy: -148 ± 2 kJ/mol

Reactant: C=C(CN[SiH3])OC
Product: C#CCN[SiH3].CO
Barrier: 346 ± 2 kJ/mol
Reaction energy: 154 ± 2 kJ/mol

Reactant: C=C(CN[SiH3])OC
Product: C=C=CN[SiH3].CO
Barrier: 354 ± 2 kJ/mol
Reaction energy: 133 ± 2 kJ/mol

---

Reactant: N#CC1=CNCC1
Product: N#CC1C=[NH+][CH-]C1
Barrier: 265 ± 2 kJ/mol
Reaction energy: 152 ± 2 kJ/mol

Reactant: N#CC1=CNCC1
Product: N#CC1(C=N)CC1
Barrier: 279 ± 2 kJ/mol
Reaction energy: 73 ± 2 kJ/mol

Reactant: N#CC1=CNCC1
Product: C=[NH+][CH-]C(=C)C#N
Barrier: 312 ± 2 kJ/mol
Reaction energy: 185 ± 2 kJ/mol

Reactant: N#CC1=CNCC1
Product: N=C=C1C=NCC1
Barrier: 437 ± 2 kJ/mol
Reaction energy: 91 ± 2 kJ/mol

---

Reactant: C=C(OC(=O)O)[C@]1(N)C[C@H]1P
Product: CC(=O)[C@]1(N)C[C@H]1P.O=C=O
Barrier: 120 ± 3 kJ/mol
Reaction energy: -83 ± 3 kJ/mol

Reactant: C=C(OC(=O)O)[C@]1(N)C[C@H]1P
Product: C=C(O)[C@]1(N)C[C@H]1P.O=C=O
Barrier: 174 ± 3 kJ/mol
Reaction energy: -30 ± 3 kJ/mol

Reactant: C=C(OC(=O)O)[C@]1(N)C[C@H]1P
Product: C=C(O)[C@]1(NC(=O)O)C[C@H]1P
Barrier: 185 ± 3 kJ/mol
Reaction energy: -52 ± 3 kJ/mol

Reactant: C=C(OC(=O)O)[C@]1(N)C[C@H]1P
Product: C=C(OC(=O)O)[C@]1([NH3+])[CH-][C@H]1P
Barrier: 289 ± 3 kJ/mol
Reaction energy: 252 ± 3 kJ/mol

Reactant: C=C(OC(=O)O)[C@]1(N)C[C@H]1P
Product: C=C(OC(=O)O)C(C)(N)C=P
Barrier: 298 ± 9 kJ/mol
Reaction energy: -24 ± 3 kJ/mol

---

Reactant: C=NC(C)(C=O)OC
Product: C/N=C(\C)C=O.C=O
Barrier: 188 ± 2 kJ/mol
Reaction energy: 31 ± 2 kJ/mol

Reactant: C=NC(C)(C=O)OC
Product: C/N=C(/C)C=O.C=O
Barrier: 195 ± 2 kJ/mol
Reaction energy: 52 ± 2 kJ/mol

Reactant: C=NC(C)(C=O)OC
Product: COC1=NCOC1C
Barrier: 225 ± 2 kJ/mol
Reaction energy: -81 ± 2 kJ/mol

Reactant: C=NC(C)(C=O)OC
Product: C=NC(=C)C=O.CO
Barrier: 261 ± 2 kJ/mol
Reaction energy: 71 ± 2 kJ/mol

Reactant: C=NC(C)(C=O)OC
Product: C=C(C=O)OC.C=N
Barrier: 285 ± 2 kJ/mol
Reaction energy: 81 ± 2 kJ/mol

Reactant: C=NC(C)(C=O)OC
Product: C=NC1(C)CO1.C=O
Barrier: 297 ± 2 kJ/mol
Reaction energy: 117 ± 2 kJ/mol

---

Reactant: O=C(Cl)C1=CCN1
Product: C=CC(=N)C(=O)Cl
Barrier: 123 ± 2 kJ/mol
Reaction energy: -66 ± 2 kJ/mol

Reactant: O=C(Cl)C1=CCN1
Product: [O-]/C(Cl)=C1\CC=[NH+]1
Barrier: 187 ± 2 kJ/mol
Reaction energy: 71 ± 2 kJ/mol

Reactant: O=C(Cl)C1=CCN1
Product: O/C(Cl)=C1/C=CN1
Barrier: 330 ± 2 kJ/mol
Reaction energy: 89 ± 2 kJ/mol

---

Reactant: C=NC(=O)CC.O=C1C(=S)N(F)N2N=C1O2
Product: CCC1=NCOC2(O1)C(=S)N(F)N1N=C2O1
Barrier: 52 ± 5 kJ/mol
Reaction energy: -85 ± 5 kJ/mol

---

Reactant: CCPC([SiH3])C(C)=O
Product: CCP/C=C(/C)O[SiH3]
Barrier: 126 ± 3 kJ/mol
Reaction energy: -33 ± 2 kJ/mol

Reactant: CCPC([SiH3])C(C)=O
Product: CCP/C([SiH3])=C(\C)O
Barrier: 251 ± 2 kJ/mol
Reaction energy: 27 ± 2 kJ/mol

Reactant: CCPC([SiH3])C(C)=O
Product: CC/P=C\[SiH3].CC=O
Barrier: 255 ± 2 kJ/mol
Reaction energy: 125 ± 2 kJ/mol

Reactant: CCPC([SiH3])C(C)=O
Product: CC/P=C/[SiH3].CC=O
Barrier: 282 ± 3 kJ/mol
Reaction energy: 123 ± 2 kJ/mol

Reactant: CCPC([SiH3])C(C)=O
Product: C=C(O)C([SiH3])PCC
Barrier: 294 ± 2 kJ/mol
Reaction energy: 59 ± 2 kJ/mol

Reactant: CCPC([SiH3])C(C)=O
Product: CC=O.CCPC=[SiH2]
Barrier: 294 ± 2 kJ/mol
Reaction energy: 198 ± 2 kJ/mol

---

Reactant: C[SiH](O)CC(C)(C)F
Product: CC(C)=C[SiH](C)O.F
Barrier: 236 ± 2 kJ/mol
Reaction energy: 74 ± 2 kJ/mol

Reactant: C[SiH](O)CC(C)(C)F
Product: C.CC(C)(F)C[SiH]=O
Barrier: 287 ± 2 kJ/mol
Reaction energy: 185 ± 2 kJ/mol

Reactant: C[SiH](O)CC(C)(C)F
Product: C[SiH]([O-])[F+]C(C)(C)C
Barrier: 322 ± 3 kJ/mol
Reaction energy: 117 ± 2 kJ/mol

Reactant: C[SiH](O)CC(C)(C)F
Product: C.CC(C)(F)/C=[SiH]\O
Barrier: 381 ± 2 kJ/mol
Reaction energy: 213 ± 2 kJ/mol

Reactant: C[SiH](O)CC(C)(C)F
Product: C.C/C(F)=C\[SiH](C)O
Barrier: 458 ± 2 kJ/mol
Reaction energy: 92 ± 2 kJ/mol

---

Reactant: CC1=NCCSN1C
Product: C=N/C(C)=N/C.C=S
Barrier: 180 ± 3 kJ/mol
Reaction energy: 160 ± 2 kJ/mol

Reactant: CC1=NCCSN1C
Product: C=C1NCCSN1C
Barrier: 247 ± 2 kJ/mol
Reaction energy: 46 ± 2 kJ/mol

Reactant: CC1=NCCSN1C
Product: C=N/C(C)=N\CCS
Barrier: 264 ± 9 kJ/mol
Reaction energy: 29 ± 2 kJ/mol

Reactant: CC1=NCCSN1C
Product: CC1=NCC[N+]1(C)[S-]
Barrier: 269 ± 9 kJ/mol
Reaction energy: 53 ± 2 kJ/mol

Reactant: CC1=NCCSN1C
Product: C/N=C(C)/N=C\CS
Barrier: 279 ± 9 kJ/mol
Reaction energy: 20 ± 2 kJ/mol

Reactant: CC1=NCCSN1C
Product: C/N=C(\C)NCC=S
Barrier: 288 ± 3 kJ/mol
Reaction energy: 12 ± 2 kJ/mol

---

Reactant: COC(=O)C(=S)C(F)(Cl)Br
Product: CO[C@]1([C@@](F)(Cl)Br)SC1=O
Barrier: 214 ± 3 kJ/mol
Reaction energy: 64 ± 3 kJ/mol

Reactant: COC(=O)C(=S)C(F)(Cl)Br
Product: COSC(=C=O)C(F)(Cl)Br
Barrier: 265 ± 9 kJ/mol
Reaction energy: 88 ± 3 kJ/mol